Lowest calculated barriers found (electronic energies, gas phase; products apart; closed-shell steps only; machine-learned potential, ±0.8 kcal/mol)

C[C@H](CN(C)C)C[C@]1(C)CS1
- C=C(CS)CC(C)CN(C)C: barrier 59 kcal/mol   reaction energy 7 kcal/mol
- C=CCN(C)C.CC1(C)CS1: barrier 116 kcal/mol   reaction energy 24 kcal/mol